Computed reactant, transition state and product (gas phase, electronic energies; ±0.7 kcal/mol)

O=C(O)C(Br)CCOC(F)(F)F → Br.O=C(O)/C=C/COC(F)(F)F (loss of hydrogen bromide)

Reactant (Å):
C 0.309 1.339 0.395
C -0.452 0.054 0.630
C -1.095 -0.488 -0.633
Br -2.482 0.721 -1.288
O 1.303 1.155 -0.635
C 2.560 1.024 -0.203
F 3.337 0.790 -1.241
F 2.702 0.013 0.668
F 3.007 2.120 0.421
C -1.749 -1.836 -0.453
O -1.664 -2.736 -1.243
O -2.435 -1.921 0.701
H 0.784 1.685 1.310
H -0.350 2.120 0.023
H -1.215 0.226 1.389
H 0.232 -0.709 1.011
H -0.384 -0.571 -1.447
H -2.839 -2.798 0.713

Transition state (Å), 60.7 kcal/mol above it:
C 0.401 1.420 0.163
C -0.460 0.208 0.412
C -0.949 -0.482 -0.705
Br -3.309 0.903 -0.296
O 1.591 1.096 -0.583
C 2.649 0.728 0.150
F 3.628 0.403 -0.669
F 2.386 -0.326 0.937
F 3.076 1.703 0.957
C -1.533 -1.846 -0.632
O -1.684 -2.533 -1.608
O -1.797 -2.225 0.623
H 0.669 1.910 1.095
H -0.128 2.131 -0.467
H -1.622 0.662 0.564
H -0.287 -0.380 1.306
H -0.882 -0.076 -1.705
H -2.181 -3.110 0.577

Product (Å), at +16.1 kcal/mol:
C 0.485 1.093 -0.210
C -0.029 -0.306 -0.158
C -0.867 -0.798 -1.073
Br -3.085 2.004 0.655
O 1.926 1.091 -0.179
C 2.471 1.367 1.011
F 3.780 1.240 0.911
F 2.036 0.545 1.976
F 2.198 2.609 1.424
C -1.410 -2.170 -1.028
O -2.173 -2.615 -1.848
O -0.973 -2.885 0.028
H 0.099 1.683 0.622
H 0.206 1.584 -1.137
H -2.814 0.633 0.427
H 0.297 -0.924 0.669
H -1.200 -0.212 -1.920
H -1.379 -3.756 -0.054

Bond lengths, start to saddle to product (Å; atoms in order): C2-H15 1.09, 1.26, 3.00; C3-Br4 1.95, 2.77, 3.97; Br4-H15 3.00, 1.91, 1.42


CO[C@@H](CS)O[C@H](C)N → CC=N.COC(O)CS

Reactant (Å):
C 0.989 -2.273 -0.487
O -0.397 -2.028 -0.361
C -0.717 -0.667 -0.403
C -2.228 -0.597 -0.305
S -2.900 1.032 -0.715
O -0.142 0.025 0.667
C 0.902 0.964 0.345
C 1.804 1.023 1.553
N 0.423 2.275 0.018
H 1.121 -3.350 -0.509
H 1.541 -1.859 0.358
H 1.377 -1.843 -1.416
H -0.361 -0.238 -1.353
H -2.508 -0.798 0.727
H -2.682 -1.351 -0.940
H -2.874 0.877 -2.042
H 1.441 0.579 -0.524
H 1.238 1.389 2.411
H 2.637 1.697 1.367
H 2.184 0.035 1.797
H -0.272 2.226 -0.717
H -0.046 2.672 0.823

Transition state (Å), 48.2 kcal/mol above it:
C 0.715 -2.460 -0.327
O -0.656 -2.176 -0.417
C -0.873 -0.806 -0.801
C -2.397 -0.694 -0.859
S -2.971 0.953 -1.344
O -0.340 0.089 0.040
C 1.303 1.604 0.645
C 2.320 1.329 1.678
N 0.211 2.248 0.893
H 0.817 -3.520 -0.108
H 1.191 -1.877 0.465
H 1.226 -2.241 -1.273
H -0.467 -0.717 -1.834
H -2.777 -0.846 0.152
H -2.830 -1.445 -1.515
H -2.563 0.897 -2.618
H 1.457 1.299 -0.375
H 2.060 1.770 2.637
H 3.302 1.676 1.361
H 2.374 0.244 1.790
H -0.555 1.979 0.258
H -0.019 2.484 1.845

Product (Å), at +8.5 kcal/mol:
C 0.482 -2.425 -1.519
O -0.693 -1.802 -1.042
C -0.853 -0.497 -1.549
C -2.226 -0.057 -1.068
S -2.751 1.550 -1.704
O 0.170 0.355 -1.162
C 1.523 1.045 1.842
C 2.176 1.394 3.139
N 0.277 1.054 1.588
H 0.498 -3.428 -1.103
H 1.374 -1.882 -1.206
H 0.472 -2.488 -2.612
H -0.817 -0.529 -2.645
H -2.200 0.044 0.016
H -2.960 -0.818 -1.317
H -2.971 1.156 -2.963
H 2.181 0.751 1.025
H 1.437 1.661 3.892
H 2.861 2.230 2.999
H 2.765 0.550 3.499
H 0.046 0.585 -0.221
H -0.264 1.342 2.402

Bond lengths, start to saddle to product (Å; atoms in order): O6-C7 1.44, 2.32, 3.37; N9-H21 1.01, 1.03, 1.88; O6-H21 2.60, 1.92, 0.98


COCCC(Br)B(O)O → Br.COC/C=C/B(O)O (loss of hydrogen bromide)

Reactant (Å):
C -0.920 -0.241 -1.128
C -0.235 0.042 0.201
C 0.698 -1.075 0.655
Br 2.223 -1.207 -0.582
O -1.851 0.761 -1.474
C -1.245 1.891 -2.064
B 1.214 -0.878 2.153
O 0.331 -0.962 3.186
O 2.493 -0.598 2.479
H -1.486 -1.171 -1.051
H -0.177 -0.364 -1.922
H 0.319 0.981 0.158
H -1.015 0.168 0.959
H 0.200 -2.040 0.547
H -2.045 2.577 -2.328
H -0.560 2.395 -1.378
H -0.696 1.613 -2.966
H -0.564 -1.167 2.921
H 3.063 -0.585 1.705

Transition state (Å), 50.6 kcal/mol above it:
C -1.434 -0.212 -0.814
C -0.513 0.015 0.367
C 0.485 -0.906 0.721
Br 2.581 0.370 -0.605
O -1.895 0.984 -1.374
C -0.936 1.593 -2.224
B 1.167 -0.945 2.167
O 0.572 -1.728 3.107
O 2.245 -0.234 2.490
H -2.318 -0.750 -0.467
H -0.922 -0.832 -1.559
H 0.534 0.486 -0.035
H -0.863 0.703 1.129
H 0.724 -1.674 -0.009
H -1.374 2.520 -2.577
H -0.002 1.810 -1.699
H -0.712 0.944 -3.075
H -0.215 -2.194 2.828
H 2.624 0.194 1.701

Product (Å), at +17.6 kcal/mol:
C -1.624 -0.218 -0.809
C -0.748 -0.124 0.409
C 0.210 -1.007 0.726
Br 2.919 0.750 -1.038
O -1.923 1.034 -1.383
C -0.786 1.659 -1.936
B 1.001 -1.005 2.092
O 0.571 -1.748 3.149
O 2.133 -0.291 2.311
H -2.587 -0.644 -0.528
H -1.159 -0.885 -1.547
H 1.623 0.251 -0.718
H -0.981 0.701 1.079
H 0.381 -1.821 0.021
H -1.128 2.559 -2.439
H -0.062 1.938 -1.165
H -0.292 1.007 -2.664
H -0.244 -2.212 2.964
H 2.443 0.194 1.545

Bond lengths, start to saddle to product (Å; atoms in order): C2-H12 1.09, 1.22, 2.65; C3-Br4 1.97, 2.79, 3.68; Br4-H12 2.99, 2.13, 1.42